Reactions found by calculation (electronic energies, gas phase; products apart; closed-shell steps only)

reactant: NCC/C(C=[NH:2])=C/[CH3:1]
product: NCC/C(C=[CH2:1])=C/[NH2:2]
bonds: broken C1–H3; formed N2–H3
reaction energy: 5 ± 2 kJ/mol
barrier: 133 ± 2 kJ/mol

reactant: C/C=C(/CC[NH2:3])[CH:1]=[NH:2]
product: C/C=C1/CC[NH:3][CH:1]1[NH2:2]
bonds: broken N3–H4; formed C1–N3, N2–H4
reaction energy: -31 ± 2 kJ/mol
barrier: 202 ± 2 kJ/mol

reactant: C[C:4]#C[CH2:1][P:2](=O)(O)[OH:3]
product: C[CH:4]=C=[CH2:1].O=[P:2](O)=[O:3]
bonds: broken C1–P2, O3–H5; formed C4–H5
reaction energy: 184 ± 2 kJ/mol
barrier: 169 ± 2 kJ/mol

reactant: CC#CCP(=O)([OH:1])[OH:2]
product: CC#CCP(=O)([O-:1])[OH2+:2]
bonds: broken O1–H3; formed O2–H3
reaction energy: 135 ± 2 kJ/mol
barrier: 189 ± 2 kJ/mol

reactant: CC#C[CH2:1]P(O)(O)=[O:2]
product: CC#C[CH:1]=P(O)(O)[OH:2]
bonds: broken C1–H3; formed O2–H3
reaction energy: 147 ± 2 kJ/mol
barrier: 249 ± 2 kJ/mol

reactant: O[P:1](O)(C[C:3]#C[CH3:4])=[O:2]
product: O[P:1]1(O)([OH:2])C[C:3]1=C=[CH2:4]
bonds: broken C4–H5; formed P1–C3, O2–H5
reaction energy: 254 ± 2 kJ/mol
barrier: 308 ± 3 kJ/mol

reactant: C[C:3]#[C:2][CH2:1]P(=O)(O)O
product: C[C:3]1=[CH:2][CH:1]1P(=O)(O)O
bonds: broken C1–H4; formed C1–C3, C2–H4
reaction energy: 77 ± 2 kJ/mol
barrier: 318 ± 2 kJ/mol

reactant: C[C:4]#C[CH2:1][P:2](O)(O)=[O:3]
product: C[C:4]1=C=[CH:1][PH:2](O)(O)[O:3]1
bonds: broken C1–H5; formed P2–H5, O3–C4
reaction energy: 303 ± 3 kJ/mol
barrier: 432 ± 3 kJ/mol

reactant: C[C@H]1C([OH:1])=[N:2]C[C@@H]1ON
product: C[C@H]1C(=[O:1])[NH:2]C[C@@H]1ON
bonds: broken O1–H3; formed N2–H3
reaction energy: -50 ± 3 kJ/mol
barrier: 168 ± 3 kJ/mol

reactant: C[C@H:1]1C(O)=NC[C@@H:2]1[O:3]N
product: C[C:1]1=[CH:2]CN=C1O.N[OH:3]
bonds: broken C1–H4, C2–O3; formed O3–H4
reaction energy: 48 ± 3 kJ/mol
barrier: 269 ± 3 kJ/mol

reactant: C[C@H]1C(O)=N[CH2:1][C@@H:2]1[O:3]N
product: CC1C(O)=N[CH:1]=[CH:2]1.N[OH:3]
bonds: broken C1–H4, C2–O3; formed O3–H4
reaction energy: 70 ± 3 kJ/mol
barrier: 287 ± 3 kJ/mol

reactant: C[C@@H:1]1[C@@H](ON)CN=[C:2]1[OH:3]
product: C[CH2:1]C(CN=[C:2]=[O:3])ON
bonds: broken C1–C2, O3–H4; formed C1–H4
reaction energy: -5 ± 3 kJ/mol
barrier: 341 ± 3 kJ/mol

reactant: C[C:1]1=C[C@:2]2(C)C[C@H]1[CH2:3]2
product: C[C@:1]12C=[C:2](C)C[C@H]1[CH2:3]2
bonds: broken C2–C3; formed C1–C3
reaction energy: -72 ± 1 kJ/mol
barrier: 158 ± 8 kJ/mol